Isomers by computed energy, eV (gas phase, electronic energies; best shapes found; from a machine-learned potential, ±0.02 eV)

C[C@H](C=C=O)[C@@H](N)O < C[C@@H]1C(=C(O)O)[C@@H]1N < C[C@H](C#CO)[C@@H](N)O
0.00, 1.07, 1.33